Ring closure (ring of 4), calculated (gas phase, no zero-point energy; closed-shell steps only; from a machine-learned potential)

(barrier, reaction energy; kcal/mol)
CC/C=C(S)/C(C)=C(/Cl)CC>>CC[C@@H]1C(S)=C(C)[C@]1(Cl)CC  36.8 ± 0.8  2.1 ± 0.8
CC/C(=C/C(C)=O)CC=O>>CCC1(CC=O)C=C(C)O1  49.5 ± 0.4  23.1 ± 0.4
C=C(Cl)C(=C)c1cc[nH]c1>>ClC1=C(c2cc[nH]c2)CC1  38.5 ± 0.7  1.9 ± 0.7
C=CO[C@@H](/C=C/C(=C)C)[C@H]1CO1>>C=CO[C@@H]([C@@H]1C=C(C)C1)[C@H]1CO1  45.7 ± 0.5  8.7 ± 0.5
C=C(/C=N/COC)C(O)=S>>COCN1C=C(C(O)=S)C1  44.9 ± 0.7  15.1 ± 0.7
C=C/C=C/C(O)OC=C>>C=CO[C@@H](O)[C@@H]1C=CC1  46.6 ± 0.4  11.0 ± 0.4
COC(=C=N)C=O>>COC1=COC1=N  24.4 ± 0.5  9.8 ± 0.5
CC1C(=O)/C1=C(/F)Cl>>C[C@@H]1C2=C1[C@](F)(Cl)O2  73.7 ± 0.6  59.6 ± 0.6
C/C(F)=C/C=C/F>>C[C@@]1(F)C=C[C@@H]1F  48.1 ± 0.5  11.3 ± 0.5
C#CC(Br)(NC)PNC>>CNPC1(Br)[C-]=C[NH+]1C  60.5 ± 0.7  53.6 ± 0.6